Computed activation energies (electronic energies, gas phase; closed-shell steps only)

{
 "reactant": "C=C(C)CC(C)NN",
 "reactions_ev": [
  {
   "product": "C/C=N/N.C=C(C)C",
   "barrier": 1.98,
   "error": 0.02
  },
  {
   "product": "C=C(C)CC(C)=N.N",
   "barrier": 3.36,
   "error": 0.03,
   "type": "loss of ammonia"
  },
  {
   "product": "C[C@H]1C[C@H]1[C@H](C)NN",
   "barrier": 3.47,
   "error": 0.09
  },
  {
   "product": "C.C=C(C)C/C=N/N",
   "barrier": 3.81,
   "error": 0.09,
   "type": "loss of methane"
  }
 ]
}

---

{
 "reactant": "CCO/C(=N\\C)NC",
 "reactions_ev": [
  {
   "product": "C=C.CNC(=O)NC",
   "barrier": 1.98,
   "error": 0.02,
   "type": "loss of ethylene"
  },
  {
   "product": "CCO.CN=C=NC",
   "barrier": 2.38,
   "error": 0.02,
   "type": "loss of ethanol"
  },
  {
   "product": "C/N=C(\\O)NC.C=C",
   "barrier": 2.85,
   "error": 0.02,
   "type": "loss of ethylene"
  },
  {
   "product": "C=NC(=O)NC.CC",
   "barrier": 2.89,
   "error": 0.03,
   "type": "loss of ethane"
  },
  {
   "product": "CCOC(=N)N(C)C",
   "barrier": 3.29,
   "error": 0.02,
   "type": "[1,3] shift of a group"
  }
 ]
}